Calculated reactions (electronic energies, gas phase; ±1.4 kJ/mol)

{"reactant": "CCC(=C=C=O)CO", "reactions_kj_mol": [{"product": "CCC(C=O)C=C=O", "barrier": 144}, {"product": "C=O.CCC#CC=O", "barrier": 209, "type": "loss of formaldehyde"}, {"product": "C=C.O=CC#CCO", "barrier": 261, "type": "loss of ethylene"}, {"product": "CCC1=C(C=O)C1O", "barrier": 267}, {"product": "CCC1=C=C(O)OC1", "barrier": 281}]}